Calculated reaction energies (electronic energies, gas phase; products apart; closed-shell steps only; from a machine-learned potential)

Reactions of COC(=O)CC(O)(O)c1ccco1
- C=C(O)OC.O=C(O)c1ccco1: ΔE 109 ± 2 kJ/mol
- COC(=O)CC(=O)c1ccco1.O: ΔE 37 ± 2 kJ/mol
- COC(=O)CC(=O)O.c1ccoc1: ΔE 18 ± 2 kJ/mol

* * *

Reactions of OC(O)(COc1ccccc1)c1ccc(Cl)cc1
- COc1ccccc1.O=C(O)c1ccc(Cl)cc1: ΔE -4 ± 5 kJ/mol